Dissociation: 7 computed examples (electronic energies, gas phase; products in contact; closed-shell steps only)

(barrier, reaction energy; kcal/mol)
CC1(Cl)NCCN1C=N | CC1=[N+](C=N)CCN1.[Cl-] | 6 ± 1 | -2 ± 1
CCN(N)C(N)(Cl)NO | CCN(N)/C(N)=[NH+]\O.[Cl-] | 11 ± 1 | -5 ± 1
C[C@@H](COCS)[C@H](N)Cl | CC(C=[NH2+])COCS.[Cl-] | 20 ± 1 | 14 ± 1
C=CC(Br)NC(C)=O | C=C/C=[NH+]/C(C)=O.[Br-] | 25 ± 1 | 13 ± 1
CP(C)C[SH+]C(C)(C)C | CC(C)(C)S.[CH2+]P(C)C | 27 ± 1 | 19 ± 1
ClN1N=CN1 | C1=[NH+]N=N1.[Cl-] | 47 ± 2 | 45 ± 2
BrC1=C=NCCN1 | C1=C=[NH+]CCN=1.[Br-] | 58 ± 1 | 49 ± 1